Lowest calculated barriers found (electronic energies, gas phase; reactants and products apart; machine-learned potential, ±3 kJ/mol)

reactant: NC1(C=O)C=NC=CN1
product: N=C/C=N\C=C(\N)C=O
barrier: 116 kJ/mol
reaction energy: +42 kJ/mol

reactant: NC1(C=O)C=NC=CN1
product: N=C/C=N\C=C(/N)C=O
barrier: 139 kJ/mol
reaction energy: +39 kJ/mol

reactant: NC1(C=O)C=NC=CN1
product: N[C@@]12N[C@H]3C=N[C@@H]1[C@@H]2O3
barrier: 149 kJ/mol
reaction energy: +67 kJ/mol

reactant: NC1(C=O)C=NC=CN1
product: NC1=CN=CC(C=O)N1
barrier: 186 kJ/mol
reaction energy: -3 kJ/mol

reactant: NC1(C=O)C=NC=CN1
product: N[C@@]12C=N[C@@H](C=N1)[C@H]2O
barrier: 212 kJ/mol
reaction energy: +20 kJ/mol

reactant: NC1(C=O)C=NC=CN1
product: NC1(C=O)CN=CC=N1
barrier: 217 kJ/mol
reaction energy: +15 kJ/mol

reactant: NC1(C=O)C=NC=CN1
product: N=CC/N=C\C(=N)C=O
barrier: 240 kJ/mol
reaction energy: +90 kJ/mol

reactant: NN.O=S(=O)(Cl)CC(F)F
product: Cl.NNS(=O)(=O)CC(F)F
barrier: 101 kJ/mol
reaction energy: -42 kJ/mol

reactant: NN.O=S(=O)(Cl)CC(F)F
product: Cl.NN=S(=O)(O)CC(F)F
barrier: 227 kJ/mol
reaction energy: +76 kJ/mol

reactant: NN.O=S(=O)(Cl)CC(F)F
product: Cl.N[NH2+]S(=O)([O-])=CC(F)F
barrier: 231 kJ/mol
reaction energy: +83 kJ/mol